Computed activation energies (electronic energies, gas phase; relative to separate molecules; machine-learned potential, ±0.03 eV)

N#CN[C:4]#C[CH3:3].N1[C@@H]2[C@@H]([C:2]#[N:1])N12 → N#CN[C:4](=C=[CH2:3])/[N:1]=[CH:2]/[C@@H]1[C@H]2NN21 (addition): broken C3-H5; formed N1-C4, C2-H5; barrier 1.65 eV

C1[C@@H]2C(=[S:3])[C@@H:4]2[C@@H:2]1[OH:1] → C(C1C([SH:3])=[CH:4]1)[CH:2]=[O:1] (rearrangement): broken O1-H5, C2-C4; formed S3-H5; barrier 1.53 eV

O[C@H]1[C@@H]2[C@H:2]([CH2:1]1)[C:3]2=S → O[C@H]1[C@@H]([CH:3]=S)[CH:2]=[CH:1]1 (rearrangement): broken C1-H4, C2-C3; formed C3-H4; barrier 2.44 eV

CC(=C(N=[O:2])C(C)[NH2:3])[CH3:1] → CC(/C(=N/[OH:2])C(C)[NH2:3])=[CH2:1] (rearrangement): broken C1-H4, N3-H5; formed O2-H5, N3-H4; barrier 1.64 eV

CC(N)C(N=[O:3])=[C:2](C)[CH3:1] → C[C@H](N)C1=N[O:3][CH2:1][C@@H:2]1C (rearrangement): broken C1-H4; formed C1-O3, C2-H4; barrier 2.68 eV

CC(=C(N=O)[CH:2](N)[CH3:3])[CH3:1] → CC(/C(N=O)=[CH:2]/N)=[CH2:1].[CH4:3] (loss of methane): broken C1-H4, C2-C3; formed C3-H4; barrier 3.00 eV

CC(C)=C(N=O)[CH:1]([CH3:2])[NH2:3] → CC(C)=C(N=O)[CH:1]=[CH2:2].[NH3:3] (loss of ammonia): broken C1-N3, C2-H4; formed N3-H4; barrier 3.30 eV